Calculated reactions, lowest barriers found (gas phase, electronic energies; products apart)

reaction, barrier, reaction energy (kcal/mol)
N/N=C1/C=C=NCO1>>C=O.N#CC=C=NN,20.0 ± 0.6,-6.6 ± 0.6
N/N=C1/C=C=NCO1>>C=[N+]=C=C/C([O-])=N/N,30.9 ± 2.1,4.9 ± 2.1
N/N=C1/C=C=NCO1>>N=NC1=C[C]NCO1,56.0 ± 0.6,3.6 ± 0.6